[R]CS(=O)(=O)Cl with acetaldehyde enolate (hydrogen transfer between molecules): computed barriers against R (electronic energies, gas phase; relative to the pair in contact; products in contact; lowest routes found; from a machine-learned potential, ±3 kJ/mol)

R = fluoro: C=C[O-].O=S(=O)(Cl)CF → CC=O.O=S([O-])(Cl)=CF

| R | barrier (kJ/mol) | reaction energy (kJ/mol) |
|---|---|---|
| H | 44 | -45 |
| fluoro | 52 | -41 |
| methylthio | 55 | -56 |
| amino | 57 | -26 |
| difluoromethyl | 66 | -55 |